Calculated reactions (gas phase, electronic energies; reactants and products apart; from a machine-learned potential, ±0.5 kcal/mol)

reactant: C#[C:1][Br:2].O[NH2:3]
product: C#[C:1][NH:3]O.[BrH:2]
bonds: broken C1-Br2, N3-H4; formed C1-N3, Br2-H4
barrier: 26 kcal/mol
reaction energy: -3 kcal/mol

reactant: Br[C:2]#[CH:1].N[OH:3]
product: N[O:3][C:2](Br)=[CH2:1]
bonds: broken O3-H4; formed C1-H4, C2-O3
barrier: 42 kcal/mol
reaction energy: -38 kcal/mol